Isomers, calculated energies in kcal/mol (electronic energies, gas phase; best shapes found; from a machine-learned potential, ±0.6 kcal/mol)

CC1(N)NCCC1=S < C=C1SCNC1(C)N < C=C(SCN)C(C)=N < C[C@]12NCS[C@@]1(C)N2 < C=NC(C)(N)C(C)=S < C=C(N)C(=C)SCN < C=NC(C)(N)C(=C)S
0.0, 0.9, 12.3, 13.7, 14.7, 17.2, 19.1

C=C/C(F)=N/C < C=C/C(F)=N\C < CN1CC=C1F < CN1C/C1=C/F
0.0, 3.2, 26.1, 40.0

C#C[C@@H](C)[C@H](C)C(=O)F < C#CC(CC)CC(=O)F < C=C1O[C@]2(F)C[C@H]1[C@@H]2C < C#C[C@H]1C[C@](O)(F)[C@H]1C
0.0, 0.8, 8.7, 20.5

CC(C)NC(=N)C(C)NC=O < CC(C)NC(=N)C(C)/N=C/O < CC(C)/N=C(/N)C(C)/N=C/O < CC(/N=C/O)=C(\N)NC(C)C
0.0, 12.1, 14.8, 21.6

CC1=[S+]CCC(O)O1 < CC1=[S+]C(CO)CO1 < CC1(O)OCC2C[S+]21 < CC(=O)[S+]1CC1CO
0.0, 7.3, 19.9, 25.0

CC1NC=C(O)P1 < C[C@H]1N[C@H](C=O)P1 < C/C(P)=[NH+]\C=C\[O-] < CC(P)NC=C=O
0.0, 6.8, 19.5, 20.3